Calculated barriers (gas phase, no zero-point energy; relative to separate molecules; closed-shell steps only; from a machine-learned potential)

Start: CC1(C)SC(F)=C1CS
  CC(C)=C(CS)C(F)=S   barrier 25.7 ± 0.6 kcal/mol
  CC1(C)[S+]=C(F)C1C[S-]   barrier 52.2 ± 2.1 kcal/mol
  C=C1C(C)(C)SC1(F)S   barrier 55.2 ± 2.1 kcal/mol
  C=C(C)C(CS)C(F)=S   barrier 77.0 ± 0.6 kcal/mol

Start: COc1ccc(C2=CC2)cc1
  C1=C(c2ccccc2)C1.C=O   barrier 107.6 ± 0.4 kcal/mol

Start: CCCC(CC)CSC
  C=C(CC)CCC.CS   barrier 70.0 ± 0.7 kcal/mol
  CCCC(CCC)SC   barrier 93.3 ± 0.7 kcal/mol
  C.C=CCC(CC)CS   barrier 94.1 ± 2.1 kcal/mol

Start: ClCCSCBr
  C=CSCBr.Cl   barrier 61.9 ± 0.4 kcal/mol
  Br.C=CCl.C=S   barrier 72.3 ± 2.1 kcal/mol
  C=S.ClCCBr   barrier 83.5 ± 0.5 kcal/mol

Start: CC(=C=O)SCC(C)BCF
  C=C(C)BCF.CC(=S)C=O   barrier 47.9 ± 0.8 kcal/mol
  CC(=C\[O-])/[S+]=C\C(C)BCF   barrier 49.1 ± 0.8 kcal/mol
  CC#CO.CC(BCF)C=S   barrier 67.9 ± 0.8 kcal/mol
  CC(BCF)C=S.CC=C=O   barrier 67.9 ± 0.8 kcal/mol

Start: CSCN(C)C
  C=S.CN(C)C   barrier 53.8 ± 0.4 kcal/mol
  C[N+](C)(C)C[S-]   barrier 63.8 ± 0.4 kcal/mol
  CCSN(C)C   barrier 95.4 ± 0.4 kcal/mol

Start: CON(C)PC.O=C1C=COC1
  CON(PC)C1(OC)C=COC1   barrier 76.7 ± 0.9 kcal/mol
  CPN(C)OCOC1C=COC1   barrier 77.6 ± 0.9 kcal/mol
  CON(CC1(O)C=COC1)PC   barrier 81.5 ± 0.9 kcal/mol

Start: C=C1CNP1.NC1=CCOS1
  N=C1SOC[C@H]1C[C@@H]1CNP1   barrier 26.2 ± 0.8 kcal/mol
  C[C@]1([C@@H]2COSC2=N)CNP1   barrier 26.9 ± 0.8 kcal/mol
  N[C@H]1SOC[C@@H]1CC1=PNC1   barrier 27.1 ± 0.8 kcal/mol
  C[C@]1([C@]2(N)C=COS2)CNP1   barrier 37.6 ± 0.8 kcal/mol
  CC1(NC2=CCOS2)CNP1   barrier 54.1 ± 0.8 kcal/mol